Computed reactions and their energies (electronic energies, gas phase; products apart; closed-shell steps only; from a machine-learned potential)

**CS(=O)C/C(O)=C/c1ccccc1**

| product | reaction energy (kJ/mol) |
|---|---|
| CS(=O)CC(=O)/C=C1/C=CC=CC1 | 99 ± 4 |
| CS(=O)CC(=O)C1C2C=CC=CC21 | 131 ± 4 |

**CC#C/C=C(/C)O**

| product | reaction energy (kJ/mol) |
|---|---|
| CC=C=CC(C)=O | -17 ± 1 |
| CC#C[C@H]1C[C@H]1O | 88 ± 1 |

**O/C(=C/Cl)CC1CCC1**

| product | reaction energy (kJ/mol) |
|---|---|
| O=C(CCl)CC1CCC1 | -43 ± 3 |
| C=C(CC)C/C(O)=C\Cl | -22 ± 3 |
| CC1CCC1.O=C=CCl | 105 ± 3 |

**C=C(O)CC(F)(F)F**

| product | reaction energy (kJ/mol) |
|---|---|
| CC(=O)CC(F)(F)F | -43 ± 2 |
| C=C(O)C=C(F)F.F | 124 ± 2 |
| C=C=CC(F)(F)F.O | 131 ± 2 |
| C/C(O)=C\C(F)(F)F | -2 ± 2 |
| C#CCC(F)(F)F.O | 128 ± 2 |
| C=C=O.CC(F)(F)F | 53 ± 2 |